[1,2] hydrogen shift, calculated reaction energy and barrier (gas phase, no zero-point energy; closed-shell steps only; from a machine-learned potential)

reaction energy, barrier in eV
O=NC1=C(F)NC1 | O=NC1[CH-][NH+]=C1F | 1.82 ± 0.03 | 2.91 ± 0.03
C=CC(C=O)N(C)C | C=CC(C[O-])=[N+](C)C | 1.87 ± 0.02 | 2.05 ± 0.03
CC/C(CCNS)=N/O | CC/C(CCNS)=[NH+]/[O-] | 0.43 ± 0.03 | 2.48 ± 0.03
C#CC(C=O)/C=C/NC(C)=O | C#C/C(=C/[O-])C/C=[NH+]/C(C)=O | 1.94 ± 0.09 | 2.29 ± 0.03
CO/C=[S+]/C | C[OH+][C]SC | 2.80 ± 0.02 | 3.95 ± 0.02
CN1CC(C#N)=N1 | C[N+]1=CC(C#N)[N-]1 | 1.00 ± 0.02 | 2.11 ± 0.02
CC[C@@H]1C[C@@H](C)CC=N1 | CC[C@@H]1C[C@@H](C)C[C]N1 | 1.52 ± 0.03 | 3.49 ± 0.03
CN(C)COCOCP(C)C | [CH2-][NH+](C)COCOCP(C)C | 2.53 ± 0.03 | 3.67 ± 0.03
C=CC(C=O)c1cccs1 | C=C/C(=C\[O-])C1C=CC=[S+]1 | 2.01 ± 0.09 | 2.66 ± 0.03
C=CC(C=O)/C=C/S | C=C/C(=C/C=[SH+])C[O-] | 2.49 ± 0.09 | 2.52 ± 0.09
CS/C=C/CC=O | C/[S+]=C/C=C\C[O-] | 2.38 ± 0.02 | 2.39 ± 0.02
O=C1CN=C=C1Cl | [O-]C1=C[NH+]=C=C1Cl | 0.10 ± 0.09 | 2.29 ± 0.09